[1,5] hydrogen shift: 6 computed examples (electronic energies, gas phase; closed-shell steps only; machine-learned potential)

(barrier, reaction energy; kcal/mol)
C=NC(C)=C=C(C)N>>C=[NH+]C(C)=C=C(C)[NH-]  37 ± 1  34 ± 1
C1=Nc2ncoc2CCO1>>C1=NC2=NCOC2=CCO1  89 ± 1  17 ± 1
CCC1=CCN=C1>>CCC1=CN=CC1  30 ± 1  2 ± 1
C=C/N=C(\N)C1=CB1O>>C/C=N\C(=N)C1=CB1O  33 ± 1  3 ± 1
C=C1OCCN=C1[SiH3]>>CC1=C([SiH3])N=CCO1  62 ± 1  -5 ± 1
C/C=C(/C)C(=S)C#CCC>>C=C/C(C)=C(/S)C#CCC  58 ± 2  -2 ± 1